Calculated reactions, lowest barriers found (gas phase, no zero-point energy; products apart, ions in contact; from a machine-learned potential, ±0.6 kcal/mol)

**C#CC(Cl)CCC[O-]**

| product | barrier (kcal/mol) | reaction energy (kcal/mol) |
|---|---|---|
| [CH-]=C=C(Cl)CCCO | 3.2 | -2.3 |
| C#CC1CCCO1.[Cl-] | 5.3 | -38.2 |
| C1=CCCCOC=1.[Cl-] | 11.3 | -31.5 |
| ClC1[C-]=COCCC1 | 13.0 | -0.1 |
| C#C/C=C/CCO.[Cl-] | 13.2 | -45.0 |
| [CH-]=C1OCCCC1Cl | 16.4 | -4.2 |

* * *

**C[C@]1(N=O)NS[C@@H]2O[C@H]1O2**

| product | barrier (kcal/mol) | reaction energy (kcal/mol) |
|---|---|---|
| CC(C=O)(N=O)NSC=O | 30.1 | -19.9 |
| C=C(N=O)[C@@H]1O[C@H](SN)O1 | 66.8 | +7.1 |

* * *

**C/C(Br)=N/COCCO**

| product | barrier (kcal/mol) | reaction energy (kcal/mol) |
|---|---|---|
| Br.C=C=NCOCCO | 42.2 | +36.6 |